Computed barriers and reaction energies (gas phase, no zero-point energy; products apart; closed-shell steps only; from a machine-learned potential)

reactant: O/C([CH2:3][O:2][NH2:1])=[CH:4]\S
product: OC(=[CH2:3])[CH2:4]S.[NH:1]=[O:2]
bonds: broken N1–H5, O2–C3; formed C4–H5
reaction energy: 24.7 ± 0.5 kcal/mol
barrier: 49.2 ± 0.5 kcal/mol

reactant: S/[CH:3]=C(/CO[NH2:1])[OH:2]
product: S[CH2:3]C(CO[NH2:1])=[O:2]
bonds: broken N1–H4, O2–H5; formed N1–H5, C3–H4
reaction energy: -5.6 ± 0.5 kcal/mol
barrier: 60.6 ± 2.1 kcal/mol

reactant: NOC/C(=C/[SH:2])[OH:1]
product: NOCC(C=[S:2])=[O:1].[H:3][H:4]
bonds: broken O1–H3, S2–H4; formed H3–H4
reaction energy: 32.8 ± 0.5 kcal/mol
barrier: 63.5 ± 0.5 kcal/mol

reactant: NO[CH2:1]/C(O)=C/[SH:2]
product: NO/[CH:1]=C(\O)C=[S:2].[H:3][H:4]
bonds: broken C1–H3, S2–H4; formed H3–H4
reaction energy: 31.0 ± 0.5 kcal/mol
barrier: 75.0 ± 0.5 kcal/mol